[R]CC(=O)F with hydrogen cyanide: computed barriers for 5 substituents R (electronic energies, gas phase; reactants and products apart; lowest routes found; ±0.5 kcal/mol)

R = chloro: C#N.O=C(F)CCl → F.[C-]#[N+]C(=O)CCl

| R | barrier (kcal/mol) | reaction energy (kcal/mol) |
|---|---|---|
| methoxy | 48 | 20 |
| H | 49 | 20 |
| methyl | 49 | 20 |
| chloro | 52 | 21 |
| trifluoromethyl | 54 | 22 |